[1,3] hydrogen shift: 6 computed examples (gas phase, electronic energies; closed-shell steps only; ±0.6 kcal/mol)

reaction energy, barrier in kcal/mol
C=CCN/C=C/C1CO1 → C=CC/N=C/CC1CO1: -2.3, 63.4
C=C(C)C(=N)CCl → C=C(C)/C(N)=C\Cl: 7.0, 64.1
C#CCC(C=C)NC=C → C#CCC(C=C)/N=C/C: -5.3, 64.2
CCC(=O)C(N)(Cl)OC → C/C=C(/O)C(N)(Cl)OC: 16.3, 73.7
CC1=C[C@H](Cl)C(=O)[C@@H]1Br → CC1=CC(Cl)=C(O)C1Br: 6.9, 79.5
CSC(=O)COC(C)N → CS/C(O)=C/OC(C)N: 14.2, 81.4